Calculated reactions, lowest barriers found (electronic energies, gas phase; reactants and products apart)

Start: C[SiH](C)N(C=C=C=O)OCCl

| product | reaction energy (kcal/mol) | barrier (kcal/mol) | kind |
|---|---|---|---|
| C[SiH](C)/N=C/C=C=O.O=CCl | -40.6 ± 0.8 | 39.2 ± 0.8 |  |
| C[SiH](C)/N=C\C=C=O.O=CCl | -38.9 ± 0.8 | 41.6 ± 0.8 |  |
| C[Si](C)(NC=C=C=O)OCCl | -79.8 ± 0.8 | 53.7 ± 0.8 |  |
| C[SiH](C)N=C=C=C=O.OCCl | -38.6 ± 0.8 | 58.3 ± 2.2 |  |


Start: C=C1CSC1.C=CPC(=O)Cl

| product | reaction energy (kcal/mol) | barrier (kcal/mol) | kind |
|---|---|---|---|
| CC1(C/C=P/C(=O)Cl)CSC1 | -29.2 ± 0.8 | 24.5 ± 0.8 | addition |
| C=C/P=C(\Cl)OC1(C)CSC1 | -7.5 ± 0.8 | 24.5 ± 0.8 | addition |
| O=C(Cl)/P=C/CCC1CSC1 | -27.1 ± 0.8 | 25.6 ± 0.8 | addition |
| O=C(Cl)PCCCC1=CSC1 | -27.1 ± 0.8 | 30.9 ± 0.8 | addition |
| CC(CC1=CSC1)PC(=O)Cl | -27.8 ± 0.8 | 34.4 ± 0.8 | addition |
| O=C(Cl)C1(CCC=P)CSC1 | -27.0 ± 0.8 | 39.3 ± 0.8 |  |
| C=C1CCC(PC(=O)Cl)SC1 | -46.3 ± 0.8 | 44.1 ± 2.1 |  |
| C=C/P=C(/O)Cl.C=C1CSC1 | 14.1 ± 0.8 | 45.7 ± 0.8 | hydrogen shift, carried by another molecule |